Computed activation energies (electronic energies, gas phase; relative to separate molecules; closed-shell steps only; machine-learned potential)

CCCN=[NH:3].N[P:1]1C[CH2:2]1>>CCC/N=[NH+:3]\[CH2:2]C[P-:1]N
broken P1–C2; formed C2–N3
barrier 47.1 ± 2.1 kcal/mol

C1=C[C@H]2[C@@H]1[N:1]=[N:2]2.C1CC([NH2:3])=[CH:4]O1>>C1=C[C@H]2[C@@H]1[NH:1][N:2]2[C@H:4]1OCCC1=[NH:3]
broken N3–H5; formed N1–H5, N2–C4
barrier 23.5 ± 1.0 kcal/mol

C1=C[C@H]2[C@@H]1[N:1]=[N:2]2.NC1=[CH:3]OC[CH2:4]1>>NC1=[CH:4]CO[C@H:3]1[N:1]1[C@@H]2C=C[C@@H]2[NH:2]1
broken C4–H5; formed N1–C3, N2–H5
barrier 32.0 ± 0.8 kcal/mol

C1=[CH:1][C@@H]2N=N[C@H:2]12.N[C:3]1=[CH:4]OCC1>>N[C@@:3]1([C@@H:1]2C=[C:2]3N=N[C@@H]23)CCO[CH2:4]1
broken C2–H5; formed C1–C3, H5–C4
barrier 57.7 ± 0.9 kcal/mol

C1=[CH:1][C@H]2N=N[C@@H:2]12.N[C:3]1=[CH:4]OCC1>>N[C@@:3]1([C@H:1]2C=[C:2]3N=N[C@H]23)CCO[CH2:4]1
broken C2–H5; formed C1–C3, H5–C4
barrier 57.8 ± 0.9 kcal/mol

C[CH:1](C#CC#N)[S:2][OH:3]>>C[C:1](C#CC#N)=[S:2].[OH2:3]
broken C1–H4, S2–O3; formed O3–H4
barrier 53.4 ± 0.6 kcal/mol

N#CC#C[CH:2]([CH3:1])[S:3]O>>N#CC#C[CH:2]=[CH2:1].O[SH:3]
broken C1–H4, C2–S3; formed S3–H4
barrier 55.1 ± 0.6 kcal/mol

CC(S[OH:3])[C:1]#[C:2]C#N>>CC1S[O:3]/[C:1]1=[CH:2]/C#N
broken O3–H4; formed C1–O3, C2–H4
barrier 69.2 ± 0.6 kcal/mol

CCO[CH:3]1C=[CH:4]1.PC1([C:2]#[N:1])CC1>>CCO[C:3]1=C[CH:4]1/[N:1]=[CH:2]/C1(P)CC1
broken C3–H5; formed N1–C4, C2–H5
barrier 46.0 ± 0.9 kcal/mol

CCOC1[CH:3]=[CH:4]1.N#C[C:1]1(P)C[CH2:2]1>>CCO[C@@H]1[C@H:3]2[CH2:2]C[C@@:1](P)(C#N)[C@@H:4]12
broken C1–C2; formed C1–C4, C2–C3
barrier 54.9 ± 0.8 kcal/mol

C1=CC1OC[CH3:3].PC1([C:2]#[N:1])CC1>>PC1([C:2](=[NH:1])[CH2:3]COC2C=C2)CC1
broken C3–H4; formed N1–H4, C2–C3
barrier 92.0 ± 0.9 kcal/mol

CCC[C:1](C)([O:2]C)[N:3](C)[SiH3:4]>>CCC/[C:1](C)=[N:3]/C.C[O:2][SiH3:4]
broken C1–O2, N3–Si4; formed O2–Si4
barrier 25.8 ± 0.7 kcal/mol

CC[CH2:1][C:2](C)(N(C)[SiH3])[O:3]C>>CC/[CH:1]=[C:2](\C)N(C)[SiH3].C[OH:3]
broken C1–H4, C2–O3; formed O3–H4
barrier 56.0 ± 0.7 kcal/mol

CC[CH2:1][C:2](C)(OC)[N:3](C)[SiH3]>>CC/[CH:1]=[C:2](\C)OC.C[NH:3][SiH3]
broken C1–H4, C2–N3; formed N3–H4
barrier 72.9 ± 0.7 kcal/mol

CCC[C:1](C)(OC)[N:2](C)[SiH3:3]>>CCC[C:1](C)(OC)[SiH2:3][NH:2]C
broken C1–N2, Si3–H4; formed C1–Si3, N2–H4
barrier 122.3 ± 2.2 kcal/mol

CC[C@@H](C)[Si@@H](CC)[CH2:1][CH2:2][OH:3]>>CC[C@@H](C)[Si@@H](CC)[CH:1]=[CH2:2].[OH2:3]
broken C1–H4, C2–O3; formed O3–H4
barrier 64.7 ± 0.7 kcal/mol

CC[C@@H](C)[Si@@H:1](CC)[CH2:2][CH2:3]O>>CCC(C)[SiH2:1]CC.O[CH:3]=[CH2:2]
broken Si1–C2, C3–H4; formed Si1–H4
barrier 85.0 ± 0.7 kcal/mol

CC[Si@@H](CCO)[C@@H:2]([CH2:1]C)[CH3:3]>>CC[SiH](CCO)/[CH:2]=[CH:1]/C.[CH4:3]
broken C1–H4, C2–C3; formed C3–H4
barrier 89.1 ± 2.1 kcal/mol

CC[C@@H:1](C)[Si@@H:2](CC)[CH2:3]CO>>CC/[SiH:2]=[CH:3]\CO.CC[CH2:1]C
broken C1–Si2, C3–H4; formed C1–H4
barrier 89.2 ± 0.7 kcal/mol

CC[C@@H](C)[Si@@H:1]([CH2:2]C)[CH2:3]CO>>CCC(C)/[SiH:1]=[CH:2]/C.OC[CH3:3]
broken Si1–C3, C2–H4; formed C3–H4
barrier 95.5 ± 0.7 kcal/mol

CC[CH:1]=C=[N:2][CH:3](C)[CH3:4]>>CC[CH2:1]C#[N:2].C[CH:3]=[CH2:4]
broken N2–C3, C4–H5; formed C1–H5
barrier 38.4 ± 0.6 kcal/mol

CC[CH:1]=[C:2]=NC(C)[CH3:3]>>CC[CH2:1][C:2]1=NC(C)[CH2:3]1
broken C3–H4; formed C1–H4, C2–C3
barrier 90.4 ± 0.6 kcal/mol

OCCC([O:3][N:2]=C=[CH2:1])=[CH2:4]>>OCCC(=[O:3])[CH2:4][CH2:1]C#[N:2]
broken N2–O3; formed C1–C4
barrier 10.9 ± 0.6 kcal/mol

C=C=NOC(=[CH2:1])[CH2:2][CH2:3][OH:4]>>C=C=NOC([CH3:1])=[CH2:2].[CH2:3]=[O:4]
broken C2–C3, O4–H5; formed C1–H5
barrier 41.8 ± 0.7 kcal/mol

C=[C:1]=N[O:2][C:3](CCO)=[CH2:4]>>C=[CH:1]N=[O:2].OCC[C:3]#[CH:4]
broken O2–C3, C4–H5; formed C1–H5
barrier 71.7 ± 0.6 kcal/mol

C=C=NO[C:1](CC[OH:3])=[CH2:2]>>C=C=NO[CH:1]1CC[O:3][CH2:2]1
broken O3–H4; formed C1–H4, C2–O3
barrier 88.5 ± 0.6 kcal/mol